Calculated reactions, lowest barriers found (gas phase, electronic energies; relative to separate molecules; ±0.8 kcal/mol)

# C=P.Cl[SiH2]c1ccc(Cl)cc1
  Cl[SiH2]C1=C[C@H]2CP[C@@H]1C=C2Cl   reaction energy -10.6 kcal/mol; Ea = 17.0 kcal/mol  ([4+2] cycloaddition)
  Cl[SiH2]C1=C[C@H]2PC[C@@H]1C=C2Cl   reaction energy -11.0 kcal/mol; Ea = 17.2 kcal/mol  ([4+2] cycloaddition)
  Cl[SiH2][C@@]12C=C[C@@](Cl)(C=C1)PC2   reaction energy -3.5 kcal/mol; Ea = 20.4 kcal/mol  ([4+2] cycloaddition)
  C=P[C@@]1([SiH2]Cl)C=C[C@H](Cl)C=C1   reaction energy 4.9 kcal/mol; Ea = 45.6 kcal/mol  (addition)
  C=PC1([SiH2]Cl)C=CC(Cl)=CC1   reaction energy 6.3 kcal/mol; Ea = 49.7 kcal/mol  (addition)